Loss of ammonia: 6 computed examples (gas phase, electronic energies; products apart; closed-shell steps only; ±0.6 kcal/mol)

(barrier, reaction energy; kcal/mol)
C[Se](=O)CCN → C=C[Se](C)=O.N: 63.0, 17.8
C=C1NC(C)(N)NSC1=O → C=C1N=C(C)NSC1=O.N: 54.4, 10.3
C[Si@H]1C[C@H](Cl)CC[C@]1(C)N → CC1=CC[C@@H](Cl)C[Si@@H]1C.N: 75.9, 11.3
C[C@H]1CC(=N)[C@H](N)C1 → CC1C=CC(=N)C1.N: 73.4, 11.1
N[C@]1(O)CC=CN[C@@H]1F → N.O=C1CC=CNC1F: 41.8, 12.5
BCCCC(C)N → BCCCC=C.N: 72.6, 10.9